Calculated reactions, lowest barriers found (electronic energies, gas phase; relative to separate molecules; products apart, ions in contact; closed-shell steps only)

{
  "reactant": "CCN1BCCCC1O",
  "reactions_kcal_mol": [
    {
      "product": "CCNBCCCC=O",
      "barrier": 57.1,
      "reaction_energy": 9.8,
      "error": 0.6
    },
    {
      "product": "CCCBN(C=O)CC",
      "barrier": 90.0,
      "reaction_energy": 3.1,
      "error": 0.6
    },
    {
      "product": "C=CC(O)N(BC)CC",
      "barrier": 93.4,
      "reaction_energy": 21.3,
      "error": 2.1
    },
    {
      "product": "C=C.OC1CCCBN1",
      "barrier": 94.6,
      "reaction_energy": 21.2,
      "error": 0.7,
      "type": "loss of ethylene"
    },
    {
      "product": "CCNBCC/C=C/O",
      "barrier": 94.9,
      "reaction_energy": 19.3,
      "error": 0.7
    },
    {
      "product": "CCN1BCCC1CO",
      "barrier": 115.1,
      "reaction_energy": 9.9,
      "error": 0.6
    }
  ]
}

{
  "reactant": "NCCC(=O)[SiH3]",
  "reactions_kcal_mol": [
    {
      "product": "C=C(O)[SiH3].C=N",
      "barrier": 42.1,
      "reaction_energy": 27.8,
      "error": 0.4
    },
    {
      "product": "NC/C=C(\\O)[SiH3]",
      "barrier": 46.5,
      "reaction_energy": 0.4,
      "error": 0.4
    },
    {
      "product": "OC1([SiH3])CCN1",
      "barrier": 50.6,
      "reaction_energy": 12.5,
      "error": 0.4
    },
    {
      "product": "O=CCCN[SiH3]",
      "barrier": 54.4,
      "reaction_energy": -14.6,
      "error": 0.4
    },
    {
      "product": "NCCC1O[SiH2]1",
      "barrier": 54.8,
      "reaction_energy": -2.2,
      "error": 0.4
    },
    {
      "product": "NCCC(O)=[SiH2]",
      "barrier": 59.4,
      "reaction_energy": 26.2,
      "error": 0.4,
      "type": "[1,3] hydrogen shift"
    },
    {
      "product": "NC/C=C(/O)[SiH3]",
      "barrier": 68.2,
      "reaction_energy": 6.6,
      "error": 0.4,
      "type": "[1,3] hydrogen shift"
    }
  ]
}

{
  "reactant": "BC1C=NC(=C=C)C1",
  "reactions_kcal_mol": [
    {
      "product": "BC(=C)C1=NC=CC1",
      "barrier": 41.6,
      "reaction_energy": -22.3,
      "error": 0.6,
      "type": "[1,5] shift of a group"
    },
    {
      "product": "C=C1BC2CN=C1C2",
      "barrier": 56.6,
      "reaction_energy": 23.5,
      "error": 0.6
    },
    {
      "product": "C=CC1=N[C@H]2B[C@H]2C1",
      "barrier": 60.9,
      "reaction_energy": -4.6,
      "error": 0.6
    },
    {
      "product": "BC1=CN=C(C=C)C1",
      "barrier": 61.0,
      "reaction_energy": -29.0,
      "error": 0.6,
      "type": "[1,5] hydrogen shift"
    },
    {
      "product": "BC1CN=C(C#C)C1",
      "barrier": 85.9,
      "reaction_energy": 1.3,
      "error": 0.6,
      "type": "[1,5] hydrogen shift"
    }
  ]
}

{
  "reactant": "C[C@](N)(O)[C@@H]1C=NCC1",
  "reactions_kcal_mol": [
    {
      "product": "CC(=O)C1C=NCC1.N",
      "barrier": 42.0,
      "reaction_energy": 8.7,
      "error": 0.6,
      "type": "loss of ammonia"
    },
    {
      "product": "CC(=N)C1C=NCC1.O",
      "barrier": 55.4,
      "reaction_energy": 12.4,
      "error": 0.6,
      "type": "loss of water"
    },
    {
      "product": "C.N=C(O)C1C=NCC1",
      "barrier": 95.6,
      "reaction_energy": 8.1,
      "error": 0.6,
      "type": "loss of methane"
    }
  ]
}

{
  "reactant": "O=C1C=NC1F.O=C1N=CC=N1",
  "reactions_kcal_mol": [
    {
      "product": "O=C1C(F)=NC1C1(O)N=CC=N1",
      "barrier": 40.9,
      "reaction_energy": -22.2,
      "error": 0.9,
      "type": "addition"
    },
    {
      "product": "OC1=[N+]=CC=N1.[O-]C1=C(F)N=C1",
      "barrier": 48.9,
      "reaction_energy": 28.0,
      "error": 2.2,
      "type": "hydrogen transfer between molecules"
    }
  ]
}

{
  "reactant": "C=NC1(CC)C=CC1",
  "reactions_kcal_mol": [
    {
      "product": "C=C/C=C(\\CC)N=C",
      "barrier": 31.7,
      "reaction_energy": -12.4,
      "error": 0.6,
      "type": "ring opening"
    },
    {
      "product": "C/N=C1/C=CC1.C=C",
      "barrier": 56.5,
      "reaction_energy": 24.0,
      "error": 0.6,
      "type": "loss of ethylene"
    },
    {
      "product": "C=C.C=NC1=CCC1",
      "barrier": 59.3,
      "reaction_energy": 23.8,
      "error": 0.6,
      "type": "loss of ethylene"
    },
    {
      "product": "CC[C@]12C=C[C@H]1N2C",
      "barrier": 62.4,
      "reaction_energy": 28.2,
      "error": 0.6
    },
    {
      "product": "CC[C@]12C=C[C@H]1CN2",
      "barrier": 65.7,
      "reaction_energy": 7.3,
      "error": 0.6
    }
  ]
}